Computed reactions, easiest found (electronic energies, gas phase; products apart; machine-learned potential, ±0.03 eV)

{
 "reactant": "NC#CC1=CCC1(N)O",
 "reactions_ev": [
  {
   "product": "C=C/C(C#CN)=C(/N)O",
   "barrier": 1.39,
   "reaction_energy": -0.66,
   "type": "ring opening"
  },
  {
   "product": "C=C/C(C#CN)=C(\\N)O",
   "barrier": 1.47,
   "reaction_energy": -0.74,
   "type": "ring opening"
  },
  {
   "product": "N.NC#CC1=CCC1=O",
   "barrier": 1.75,
   "reaction_energy": 0.26,
   "type": "loss of ammonia"
  },
  {
   "product": "NC#C/C=C/CC(N)=O",
   "barrier": 1.91,
   "reaction_energy": -1.29
  },
  {
   "product": "N=C1CC=C1C#CN.O",
   "barrier": 2.38,
   "reaction_energy": 0.49,
   "type": "loss of water"
  },
  {
   "product": "N=C=C=C1CCC1(N)O",
   "barrier": 3.02,
   "reaction_energy": 0.01,
   "type": "[1,5] hydrogen shift"
  },
  {
   "product": "N=C=CC1=CCC1(N)O",
   "barrier": 3.12,
   "reaction_energy": -0.55
  }
 ]
}